Calculated reaction energies (electronic energies, gas phase; products apart; closed-shell steps only; from a machine-learned potential, ±0.6 kcal/mol)

CS[N:1]1S[NH:2]1>>C/[S+]=[N:1]/S[NH-:2]
broken N1–N2
reaction energy -35 kcal/mol

CS[N:1]1N[S:2]1>>CS/[N:1]=[NH+]\[S-:2]
broken N1–S2
reaction energy -29 kcal/mol

C[S:1][N:2]1N[S:3]1>>C[S:1][S:3]1=[N:2]N1
broken S1–N2; formed S1–S3
reaction energy 11 kcal/mol

N1S[N:3]1[S:2][CH3:1]>>N1S[NH:3]1.[CH2:1]=[S:2]
broken C1–H4, S2–N3; formed N3–H4
reaction energy 17 kcal/mol

CC/N=[C:1](\[Cl:2])[CH2:3]C>>CCN=[C:1]=[CH:3]C.[ClH:2]
broken C1–Cl2, C3–H4; formed Cl2–H4
reaction energy 32 kcal/mol

CC/[N:1]=C(\Cl)[CH2:2]C>>CC[NH:1]/C(Cl)=[CH:2]/C
broken C2–H3; formed N1–H3
reaction energy 11 kcal/mol

CC/C(Cl)=[N:3]/[CH2:2][CH3:1]>>CCC(Cl)=[NH:3].[CH2:1]=[CH2:2]
broken C1–H4, C2–N3; formed N3–H4
reaction energy 23 kcal/mol

CC/N=[C:1](\[Cl:2])[CH2:3]C>>CC/N=[CH:1]\[CH:3](C)[Cl:2]
broken C1–Cl2, C3–H4; formed C1–H4, Cl2–C3
reaction energy 10 kcal/mol

CN(C)CC[C:1](C)([OH:2])[PH2:3]>>CN(C)CC[C:1](C)=[PH:3].[OH2:2]
broken C1–O2, P3–H4; formed O2–H4
reaction energy 14 kcal/mol

CN(C)CC[C:1](P)([CH3:2])[OH:3]>>CN(C)CC[C:1](P)=[CH2:2].[OH2:3]
broken C1–O3, C2–H4; formed O3–H4
reaction energy 18 kcal/mol

CN(C)CC[C:1](C)([OH:2])[PH2:3]>>CN(C)CC[C:1](C)=[O:2].[PH3:3]
broken C1–P3, O2–H4; formed P3–H4
reaction energy 12 kcal/mol

CN(C)C[CH2:1][C:2](C)(O)[PH2:3]>>CN(C)C[CH3:1].C[C:2](O)=[PH:3]
broken C1–C2, P3–H4; formed C1–H4
reaction energy 19 kcal/mol

CN(C)CC[C:1](P)([CH3:2])[OH:3]>>CN(C)CC[C:1](P)=[O:3].[CH4:2]
broken C1–C2, O3–H4; formed C2–H4
reaction energy 12 kcal/mol

CN(C)C[CH2:1][C:2](C)(P)[OH:3]>>CN(C)C[CH3:1].C[C:2](P)=[O:3]
broken C1–C2, O3–H4; formed C1–H4
reaction energy 14 kcal/mol

CN(C#CNP)[CH:1]1[O:2][CH2:3][S:4]1>>CN(C#CNP)[CH:1]=[O:2].[CH2:3]=[S:4]
broken C1–S4, O2–C3
reaction energy -5 kcal/mol

CN(C#CNP)[CH:1]1[O:2][CH2:3][S:4]1>>CN(C#CNP)[CH:1]=[S:4].[O:2]=[CH2:3]
broken C1–O2, C3–S4
reaction energy 0 kcal/mol

CN(C)C(=[O:1])[O:2][C:3](N)(CO)[OH:4]>>CN(C)C([OH:1])=[O:2].N[C:3](CO)=[O:4]
broken O2–C3, O4–H5; formed O1–H5
reaction energy -2 kcal/mol

CN(C)C(=[O:1])[O:2][C:3](O)(CO)[NH2:4]>>CN(C)C([OH:1])=[O:2].OC[C:3](O)=[NH:4]
broken O2–C3, N4–H5; formed O1–H5
reaction energy 11 kcal/mol

CN(C)C(=O)O[C:1](CO)([NH2:2])[OH:3]>>CN(C)C(=O)O[C:1](CO)=[O:3].[NH3:2]
broken C1–N2, O3–H4; formed N2–H4
reaction energy 11 kcal/mol

CN(C)C(=O)O[C:1](CO)([NH2:2])[OH:3]>>CN(C)C(=O)O[C:1](CO)=[NH:2].[OH2:3]
broken C1–O3, N2–H4; formed O3–H4
reaction energy 17 kcal/mol

CN(C)[C:1](=O)[O:2]C(N)(O)C[OH:3]>>CN(C)[C:1](=O)[O:3]CC(N)(O)[OH:2]
broken C1–O2, O3–H4; formed C1–O3, O2–H4
reaction energy 1 kcal/mol

O=[CH:2][O:1]COc1ccccc1>>[O+]#[C-:2].c1ccc(OC[OH:1])cc1
broken O1–C2, C2–H3; formed O1–H3
reaction energy 6 kcal/mol

O=[CH:3][O:2][CH2:1]Oc1ccccc1>>O=[CH2:3].c1ccc(O[CH:1]=[O:2])cc1
broken C1–H4, O2–C3; formed C3–H4
reaction energy 16 kcal/mol

c1c[cH:4]c(OCO[CH:1]=[O:2])c[cH:3]1>>C1=C[C@H:4]2C3=C[C@@H:3]1[C@H:1](OCO3)[O:2]2
formed C1–C3, O2–C4
reaction energy 74 kcal/mol

O=COCOc1[cH:1]ccc[cH:2]1>>O=COCOC1=[C:1]=CC=C[CH2:2]1
broken C1–H3; formed C2–H3
reaction energy 70 kcal/mol